Computed reactant, transition state and product (gas phase, no zero-point energy; machine-learned potential, ±1.9 kJ/mol)

C/C=C(\C)C(N)(N)OC → C/C=C(\C)C(=N)OC.N (loss of ammonia)

Start (Å)
C -2.3 -1.5 1.3
C -1.1 -0.6 1.1
C -0.6 -0.4 -0.1
C -1.1 -1.0 -1.4
C 0.7 0.4 -0.3
N 0.5 1.5 -1.2
N 1.9 -0.3 -0.7
O 1.0 0.9 1.0
C 2.0 1.9 1.1
H -3.1 -0.9 1.8
H -2.8 -1.9 0.4
H -2.1 -2.3 2.0
H -0.7 -0.2 1.9
H -0.3 -1.1 -2.1
H -1.6 -2.0 -1.2
H -1.8 -0.3 -1.9
H -0.4 1.5 -1.6
H 1.2 1.6 -1.9
H 1.7 -0.8 -1.6
H 2.1 -1.0 -0.1
H 1.7 2.8 0.5
H 2.2 2.1 2.1
H 3.0 1.5 0.6

Saddle point (Å), 219 kJ/mol above the start
C -2.4 -1.6 1.2
C -1.2 -0.7 1.0
C -0.6 -0.4 -0.2
C -1.1 -0.9 -1.5
C 0.6 0.5 -0.2
N 0.6 1.5 -1.2
N 1.8 -0.3 -0.9
O 1.0 0.8 1.1
C 1.8 2.0 1.2
H -3.1 -1.0 1.7
H -2.8 -1.9 0.3
H -2.2 -2.4 1.9
H -0.7 -0.3 1.9
H -0.3 -1.1 -2.2
H -1.7 -1.8 -1.4
H -1.7 -0.1 -1.9
H -0.3 1.9 -1.4
H 1.7 0.6 -1.6
H 1.6 -1.2 -1.3
H 2.6 -0.4 -0.3
H 1.3 2.8 0.8
H 2.0 2.1 2.3
H 2.8 1.9 0.7

Product (Å), -19 kJ/mol from the start
C -2.1 -1.8 1.4
C -1.1 -0.6 1.2
C -0.8 -0.1 0.0
C -1.4 -0.5 -1.3
C 0.1 1.0 -0.0
N 0.6 1.6 -1.1
N 2.1 -1.2 -1.7
O 0.6 1.4 1.2
C 1.5 2.5 1.2
H -2.8 -1.5 2.1
H -2.5 -2.1 0.5
H -1.5 -2.6 1.9
H -0.6 -0.2 2.1
H -0.6 -0.8 -2.0
H -2.1 -1.3 -1.2
H -1.9 0.3 -1.8
H 0.2 1.2 -1.9
H 2.2 -0.2 -1.6
H 3.0 -1.7 -1.9
H 1.8 -1.6 -0.7
H 1.1 3.4 0.7
H 1.7 2.7 2.2
H 2.4 2.2 0.6

Bond lengths, start to saddle to product (Å; atoms in order): C5–N7 1.46, 1.57, 3.40; N6–H18 1.01, 1.44, 2.56; N7–H18 2.32, 1.18, 1.01


C=C1OCOC1=C → C1OC2=C(CC2)O1 (ring closure (ring of 4))

Start (Å)
C 0.0 -0.7 -1.9
C 0.1 -0.5 -0.6
O 0.1 -1.5 0.4
C -0.1 -1.0 1.6
O 0.3 0.4 1.5
C 0.2 0.7 0.2
C 0.2 2.0 -0.2
H 0.0 0.1 -2.5
H -0.1 -1.7 -2.3
H 0.6 -1.4 2.4
H -1.1 -1.0 1.9
H 0.2 2.2 -1.3
H 0.3 2.8 0.4

Saddle point (Å), 283 kJ/mol above the start
C 0.8 0.8 -1.4
C 0.2 0.7 -0.1
O 0.0 1.4 1.1
C -0.9 0.6 1.8
O -0.7 -0.8 1.3
C -0.1 -0.6 0.1
C 0.5 -1.4 -1.0
H 0.1 0.7 -2.2
H 1.7 1.3 -1.6
H -1.9 0.9 1.5
H -0.7 0.6 2.8
H 1.5 -1.5 -1.0
H -0.1 -2.2 -1.5

Product (Å), 159 kJ/mol from the start
C 0.7 0.5 -1.4
C -0.1 0.7 -0.2
O -0.2 1.5 1.0
C -0.9 0.5 1.9
O -0.6 -0.8 1.4
C -0.3 -0.6 0.1
C 0.5 -1.1 -1.1
H 0.4 0.8 -2.3
H 1.8 0.7 -1.3
H -1.9 0.7 1.7
H -0.5 0.7 2.9
H 1.4 -1.6 -0.8
H -0.1 -1.7 -1.9

Bond lengths, start to saddle to product (Å; atoms in order): C1–C7 3.18, 2.22, 1.58